Isomers by computed energy, kJ/mol (electronic energies, gas phase; best shapes found; machine-learned potential)

| isomer | energy |
|---|---|
| C[C@H]1CC2=CC=[N+]=C[C@H]2C1 | 0 |
| CC[C+](C)c1ccncc1 | 1 ± 3 |
| C[C+](C)Cc1ccncc1 | 16 ± 3 |

| isomer | energy |
|---|---|
| C=C/C(C)=C(\C)C#CCl | 0 |
| C=C(C#CCl)C1(C)CC1 | 48 ± 3 |
| CC1(C#CCl)CC12CC2 | 109 ± 3 |

| isomer | energy |
|---|---|
| C1CC2NCP(C1)O2 | 0 |
| NCP1CCC=CO1 | 56 ± 2 |
| N/C=P/CCCC=O | 129 ± 2 |
| C=C/C=C\OPCN | 156 ± 2 |
| N/C=P/CC/C=C\O | 163 ± 2 |

| isomer | energy |
|---|---|
| C=C1C(=[NH2+])C(=S)[C@](S)(Br)[C@H]1[S-] | 0 |
| C=C1C(=[NH2+])C(=S)[C@](S)(Br)[C@@H]1[S-] | 2 ± 9 |
| C=C[C@]1(N)S[C@](Br)(C=S)C1=S | 13 ± 9 |
| C#C[C@]1(N)SC[C@](S)(Br)C1=S | 39 ± 9 |
| C=C=C(N)C(=S)C(S)(Br)C=S | 78 ± 9 |
| C=C1[SH+]C(Br)(C=S)C([S-])=C1N | 79 ± 9 |